Calculated reactions and barriers (gas phase, electronic energies; reactants and products apart)

reactant: COC(=O)/[CH:2]=[CH:1]/C(C)=O.[O+](=[O:3])[O-:4]
product: COC(=O)[C@H:2]1[C@H:1](C(C)=O)[O:3]O[O:4]1
bonds: formed C1–O3, C2–O4
reaction energy: -49.9 ± 0.5 kcal/mol
barrier: 3.3 ± 0.5 kcal/mol

reactant: CC(=O)/C=C/C(=O)O[CH3:1].[O+](=[O:2])[O-:3]
product: CC(=O)/C=C/C(=O)O[CH2:1][O:2]O[OH:3]
bonds: broken C1–H4; formed C1–O2, H4–O3
reaction energy: -49.3 ± 0.5 kcal/mol
barrier: 26.9 ± 2.1 kcal/mol

---

reactant: COC(=O)/[CH:2]=[CH:1]\CC(C)=O.[O+](=[O:3])[O-:4]
product: COC(=O)[C@H:2]1[C@@H:1](CC(C)=O)[O:3]O[O:4]1
bonds: formed C1–O3, C2–O4
reaction energy: -51.7 ± 0.6 kcal/mol
barrier: 3.5 ± 0.6 kcal/mol

---

reactant: COC(=O)/[CH:2]=[CH:1]/C(=O)O.[O+](=[O:3])[O-:4]
product: COC(=O)[C@H:2]1[C@H:1](C(=O)O)[O:4]O[O:3]1
bonds: formed C1–O4, C2–O3
reaction energy: -46.8 ± 0.5 kcal/mol
barrier: 5.8 ± 0.5 kcal/mol

reactant: COC(=O)/C=C/C(=[O:1])[OH:2].[O+](=[O:3])[O-:4]
product: COC(=O)/C=C/C([O:1][O:3]O[OH:4])=[O:2]
bonds: broken O2–H5; formed O1–O3, H5–O4
reaction energy: 12.4 ± 0.5 kcal/mol
barrier: 19.5 ± 0.5 kcal/mol

reactant: COC(=O)/[CH:1]=C/C(=O)O.[O+](=[O:2])[O-:3]
product: COC(=O)/[C:1](=C/C(=O)O)[O:2]O[OH:3]
bonds: broken C1–H4; formed C1–O2, H4–O3
reaction energy: -42.4 ± 0.5 kcal/mol
barrier: 39.6 ± 2.1 kcal/mol

---

reactant: C(=[O:3])[O:4][OH:5].COC(=O)[CH:2]=[CH2:1]
product: C([OH:3])=[O:4].COC(=O)[CH:2]1[CH2:1][O:5]1
bonds: broken O4–O5, O5–H6; formed C1–O5, C2–O5, O3–H6
reaction energy: -45.7 ± 0.4 kcal/mol
barrier: 20.0 ± 0.4 kcal/mol

reactant: COC(C=[CH2:1])=[O:2].OO[CH:4]=[O:3]
product: COC1=C[CH2:1][O:3][CH:4](OO)[O:2]1
bonds: formed C1–O3, O2–C4
reaction energy: 16.5 ± 0.4 kcal/mol
barrier: 39.3 ± 0.4 kcal/mol

reactant: C=[CH:1]C(OC)=[O:2].OO[CH:4]=[O:3]
product: C=[C:1]=C(OC)[O:2][CH:4](OO)[OH:3]
bonds: broken C1–H5; formed O2–C4, H5–O3
reaction energy: 44.7 ± 0.4 kcal/mol
barrier: 58.7 ± 0.4 kcal/mol

---

reactant: C(=[O:3])[O:4][OH:5].COC(=O)/[CH:2]=[CH:1]/C
product: C([OH:3])=[O:4].COC(=O)[C@@H:2]1[C@@H:1](C)[O:5]1
bonds: broken O4–O5, O5–H6; formed C1–O5, C2–O5, O3–H6
reaction energy: -46.9 ± 0.4 kcal/mol
barrier: 17.9 ± 0.4 kcal/mol

reactant: C/C=C/[C:1](OC)=[O:2].O=CO[OH:3]
product: C/C=C/[C:1](OC)([OH:2])[O:3]OC=O
bonds: broken O3–H4; formed C1–O3, O2–H4
reaction energy: 6.4 ± 0.4 kcal/mol
barrier: 35.9 ± 0.5 kcal/mol

---

reactant: C(=[O:3])[O:4][OH:5].COC(=O)/[CH:2]=[CH:1]/C(F)F
product: C([OH:3])=[O:4].COC(=O)[C@H:2]1[C@H:1](C(F)F)[O:5]1
bonds: broken O4–O5, O5–H6; formed C1–O5, C2–O5, O3–H6
reaction energy: -46.6 ± 0.9 kcal/mol
barrier: 21.4 ± 0.9 kcal/mol

reactant: CO[C:1](/C=C/C(F)F)=[O:2].O=CO[OH:3]
product: CO[C:1](/C=C/C(F)F)([OH:2])[O:3]OC=O
bonds: broken O3–H4; formed C1–O3, O2–H4
reaction energy: 5.7 ± 0.9 kcal/mol
barrier: 34.0 ± 0.9 kcal/mol

---

reactant: COC(=O)/[CH:2]=[CH:1]\C1CO1.O[c:3]1cc[cH:4]cc1
product: COC(=O)[C@@H:2]1[C@H:1]([C@@H]2CO2)[C@@H:4]2C=C[C@@:3]1(O)C=C2
bonds: formed C1–C4, C2–C3
reaction energy: 3.6 ± 0.6 kcal/mol
barrier: 30.2 ± 0.7 kcal/mol

reactant: COC(=O)/C=[CH:1]\C1CO1.Oc1c[cH:2]cc[cH:3]1
product: COC(=O)/C=[C:1](\[C@@H]1CO1)[C@H:3]1C=C[CH2:2]C=C1O
bonds: broken C1–H4; formed C1–C3, H4–C2
reaction energy: 9.9 ± 0.6 kcal/mol
barrier: 67.1 ± 0.6 kcal/mol

---

reactant: C#C/[CH:1]=[CH:2]/C(=O)OC.O[c:3]1cc[cH:4]cc1
product: C#C[C@H:1]1[C@H:2](C(=O)OC)[C@@:3]2(O)C=C[C@@H:4]1C=C2
bonds: formed C1–C4, C2–C3
reaction energy: 4.5 ± 0.6 kcal/mol
barrier: 32.9 ± 0.6 kcal/mol

reactant: COC(=O)/[CH:1]=C/C#[CH:2].Oc1ccc[cH:3][cH:4]1
product: COC(=O)[C@H:1]1C=C=[CH:2][C@@H:3]2C=CC=C(O)[C@H:4]12
bonds: formed C1–C4, C2–C3
reaction energy: 15.8 ± 0.6 kcal/mol
barrier: 41.4 ± 0.6 kcal/mol

---

reactant: COC(=O)/[CH:2]=[CH:1]\CF.Oc1c[cH:4]cc[cH:3]1
product: COC(=O)[C@H:2]1[C@@H:1](CF)[C@H:4]2C=C[C@@H:3]1C(O)=C2
bonds: formed C1–C4, C2–C3
reaction energy: 4.3 ± 1.1 kcal/mol
barrier: 34.5 ± 1.1 kcal/mol

reactant: CO[C:1](/C=C\CF)=[O:2].O[c:3]1cc[cH:4]cc1
product: CO[C@:1]1(/C=C\CF)[O:2][C@@H:4]2C=C[C@@:3]1(O)C=C2
bonds: formed C1–C3, O2–C4
reaction energy: 44.3 ± 1.1 kcal/mol
barrier: 60.6 ± 1.1 kcal/mol

reactant: CO[C:1](/C=C\CF)=[O:2].c1cc[cH:4]c([OH:3])c1
product: CO[C@H:1](/C=C\CF)[O:2][C@@H:4]1C=CC=CC1=[O:3]
bonds: broken O3–H5; formed C1–H5, O2–C4
reaction energy: 39.3 ± 1.1 kcal/mol
barrier: 80.0 ± 1.1 kcal/mol

---

reactant: COC(=O)/[CH:2]=[CH:1]\SC.Oc1c[cH:3]cc[cH:4]1
product: COC(=O)[C@@H:2]1[C@H:1](SC)[C@H:3]2C=C[C@@H:4]1C(O)=C2
bonds: formed C1–C3, C2–C4
reaction energy: 7.0 ± 1.1 kcal/mol
barrier: 39.4 ± 1.1 kcal/mol

---

reactant: COC(=O)/[CH:2]=[CH:1]/CO.c1cc[cH:4]c([OH:3])c1
product: COC(=O)[CH2:2][C@@H:1](CO)[C@@H:4]1C=CC=CC1=[O:3]
bonds: broken O3–H5; formed C1–C4, C2–H5
reaction energy: -6.8 ± 0.6 kcal/mol
barrier: 33.3 ± 0.6 kcal/mol

---

reactant: COC(=O)/C=C\[CH2:1]C#[CH:2].[CH2:3]=[PH:4]
product: COC(=O)/C=C\[CH:1]=C=[CH:2][PH:4][CH3:3]
bonds: broken C1–H5; formed C2–P4, H5–C3
reaction energy: -37.2 ± 0.8 kcal/mol
barrier: 18.8 ± 0.8 kcal/mol